Lowest calculated barriers found (gas phase, electronic energies; reactants and products apart; closed-shell steps only; machine-learned potential)

{"reactant": "CC1C=C(O)C[SiH2]C1", "reactions_ev": [{"product": "CC1C[SiH2]CC(=O)C1", "barrier": 2.4, "reaction_energy": -0.56, "error": 0.02, "type": "[1,3] hydrogen shift"}, {"product": "C=C(O)/C=C(/C)C[SiH3]", "barrier": 3.08, "reaction_energy": 0.96, "error": 0.03}, {"product": "C.OC1=C[SiH2]CC=C1", "barrier": 3.32, "reaction_energy": 0.64, "error": 0.02, "type": "loss of methane"}, {"product": "C[SiH2]CC(C)C=C=O", "barrier": 3.78, "reaction_energy": 0.51, "error": 0.03}]}

---

{"reactant": "CC(Cl)N=O.C[C@]12C=C[C@H]1O2", "reactions_ev": [{"product": "C/C(Cl)=N\\O[C@@H]1C[C@H]2O[C@@]12C", "barrier": 0.88, "reaction_energy": -2.27, "error": 0.03, "type": "addition"}, {"product": "C[C@@]12O[C@@H]1C[C@@H]2C[C@H](Cl)N=O", "barrier": 3.57, "reaction_energy": -1.86, "error": 0.03, "type": "addition"}]}

---

{"reactant": "PBC1CCC=C=N1", "reactions_ev": [{"product": "[C-]#[N+]C1CCCB1P", "barrier": 1.22, "reaction_energy": -1.9, "error": 0.03}, {"product": "N#C/C=C\\CCBP", "barrier": 1.73, "reaction_energy": -1.86, "error": 0.03}, {"product": "B=P.C1=CCCCN=1", "barrier": 2.22, "reaction_energy": 1.37, "error": 0.03}, {"product": "N=C=CC/C=C/BP", "barrier": 2.28, "reaction_energy": -0.84, "error": 0.03}]}

---

{"reactant": "CC1=C2CC=CC2[SiH2]O1", "reactions_ev": [{"product": "C[C@]12O[SiH2][C@@H]3C=C[C@H]1[C@@H]32", "barrier": 3.08, "reaction_energy": 0.34, "error": 0.09}, {"product": "C=C1O[SiH2][C@H]2[C@@H]3CC[C@@]132", "barrier": 3.24, "reaction_energy": 1.01, "error": 0.03}, {"product": "CC1=C2CCC=C2[SiH2]O1", "barrier": 5.54, "reaction_energy": -0.21, "error": 0.03, "type": "[1,3] hydrogen shift"}]}

---

{"reactant": "SCSCBr", "reactions_ev": [{"product": "[CH2-][S+](Br)CS", "barrier": 1.7, "reaction_energy": 1.07, "error": 0.02, "type": "[1,2] shift of a group"}, {"product": "Br.C=S.C=S", "barrier": 1.89, "reaction_energy": 2.12, "error": 0.02}, {"product": "C=S.SCBr", "barrier": 2.06, "reaction_energy": 1.2, "error": 0.02}]}

---

{"reactant": "CO[C@]1(N)[C@@H]2C[C@@]21N", "reactions_ev": [{"product": "COC1(N)CC=C1N", "barrier": 1.63, "reaction_energy": -0.97, "error": 0.02}, {"product": "C=C(N)/C=C(\\N)OC", "barrier": 1.8, "reaction_energy": -1.57, "error": 0.02}]}

---

{"reactant": "CCC(=O)C(C)SCF", "reactions_ev": [{"product": "CC/C(O)=C(/C)SCF", "barrier": 2.88, "reaction_energy": 0.43, "error": 0.03, "type": "[1,3] hydrogen shift"}, {"product": "C/C=C(\\O)C(C)SCF", "barrier": 3.27, "reaction_energy": 0.45, "error": 0.03, "type": "[1,3] hydrogen shift"}, {"product": "CCC(C)C(=O)SCF", "barrier": 3.52, "reaction_energy": -0.25, "error": 0.03}, {"product": "CC=C=O.CCSCF", "barrier": 3.88, "reaction_energy": 1.32, "error": 0.03}]}

---

{"reactant": "CC1=C(Cl)PC1.O=COC1CN1", "reactions_ev": [{"product": "CC1=C(Cl)[PH](C=O)(OC2CN2)C1", "barrier": 1.75, "reaction_energy": 0.57, "error": 0.04}, {"product": "CC1=C(Cl)P([C@H](O)O[C@@H]2CN2)C1", "barrier": 1.9, "reaction_energy": -0.15, "error": 0.04, "type": "addition"}, {"product": "CC1=CP[C@]1(Cl)[C@@H](O)O[C@H]1CN1", "barrier": 1.93, "reaction_energy": -0.09, "error": 0.04, "type": "addition"}, {"product": "C[C@]1(N2C[C@@H]2OC=O)CP[C@@H]1Cl", "barrier": 2.0, "reaction_energy": -0.8, "error": 0.04, "type": "addition"}]}